Computed activation energies (electronic energies, gas phase; from a machine-learned potential, ±1 kJ/mol)

C[CH:3]([O:2]C#[CH:1])[CH3:4] → C(=[CH2:1])=[O:2].C[CH:3]=[CH2:4] (loss of ketene): broken O2-C3, C4-H5; formed C1-H5; barrier 137 kJ/mol

C#C[O:1][CH:2](C)[CH3:3] → C#C[OH:1].C[CH:2]=[CH2:3] (loss of propene): broken O1-C2, C3-H4; formed O1-H4; barrier 247 kJ/mol

C[CH:3](C)[O:2]C#[CH:1] → C[CH:3](C)[CH:1]=C=[O:2] ([1,3] shift of a group): broken O2-C3; formed C1-C3; barrier 258 kJ/mol